Calculated reactions, lowest barriers found (gas phase, no zero-point energy; relative to the pair in contact; products in contact)

reaction, barrier, reaction energy (eV)
ClC/C=C\c1ccc(Cl)cc1.[BH4-] -> B.C=CCc1ccc(Cl)cc1.[Cl-] | 0.94 ± 0.04 | -0.30 ± 0.04
N#CC/C=C\CCl.[Br-] -> N#CC/C=C\CBr.[Cl-] | 0.71 ± 0.03 | 0.22 ± 0.03
N#CC/C=C\CCl.[Br-] -> C=CC(Br)CC#N.[Cl-] | 1.15 ± 0.03 | 0.41 ± 0.03
N#CC/C=C\CCl.[Br-] -> ClC/C=C\CBr.[C-]#N | 2.27 ± 0.03 | 1.98 ± 0.03
CO/C=C/CCl.[OH-] -> C=CC(O)OC.[Cl-] | 0.39 ± 0.02 | -1.73 ± 0.02
CO/C=C/CCl.[OH-] -> CO/C=C/[CH-]Cl.O | 0.48 ± 0.02 | 0.43 ± 0.02
CO/C=C/CCl.[OH-] -> CO/C=C/CO.[Cl-] | 0.49 ± 0.02 | -1.54 ± 0.02
CO/C=C/CCl.[OH-] -> CO[CH-]C(O)CCl | 1.01 ± 0.02 | 0.73 ± 0.02
CO/C=C/CCl.[OH-] -> C=CC=O.CO.[Cl-] | 2.27 ± 0.02 | -2.01 ± 0.02
CC#[O+].Cl/C=C/CCl -> CC(=O)Cl.[CH2+]/C=C/Cl | 0.34 ± 0.03 | 0.31 ± 0.02
CC#[O+].Cl/C=C/CCl -> CC(=[OH+])C(Cl)/C=C/Cl | 0.94 ± 0.03 | -0.29 ± 0.03
CC#[O+].Cl/C=C/CCl -> CC1=[O+][C@H](CCl)[C@H]1Cl | 1.33 ± 0.02 | -0.08 ± 0.02
CC#[O+].Cl/C=C/CCl -> C=C=[O+]C(Cl)CCCl | 1.57 ± 0.02 | 1.12 ± 0.02
FC(F)(F)/C=C/CCl.O=[N+]=O -> FC(F)(F)[C@H]1ON=[O+][C@@H]1CCl | 0.66 ± 0.03 | -1.23 ± 0.04
CC#[O+].OB(O)/C=C/CCl -> CC(=[OH+])OB(O)/C=C/CCl | 1.50 ± 0.03 | -0.80 ± 0.03
Nc1ccc(/C=C/CCl)cc1.[Cl-] -> C=CC(Cl)c1ccc(N)cc1.[Cl-] | 1.12 ± 0.04 | 0.08 ± 0.04
C=[NH2+].Cc1ccc(/C=C/CCl)cc1 -> CC1=C[C@H]2C[NH2+][C@@H](CCl)C=C2C=C1 | 0.69 ± 0.04 | -0.26 ± 0.04
C[C+](C)C.FC(F)(F)O/C=C\CCl -> C=C(C)C.FC(F)(F)/[O+]=C/CCCl | 0.66 ± 0.04 | 0.49 ± 0.04
CC(=O)[O-].ClC/C=C/C1CC1 -> CC(=O)OC/C=C/C1CC1.[Cl-] | 0.58 ± 0.03 | -0.49 ± 0.03
CC(=O)[O-].ClC/C=C/C1CC1 -> C=CC(OC(C)=O)C1CC1.[Cl-] | 0.79 ± 0.03 | -0.52 ± 0.03
CC(=O)[O-].ClC/C=C/C1CC1 -> C=C/C=C\CCOC(C)=O.[Cl-] | 2.24 ± 0.09 | -0.80 ± 0.03
CC(=O)[O-].ClC/C=C/C1CC1 -> [CH2-]C/C=C\C(CCl)OC(C)=O | 2.36 ± 0.04 | 2.22 ± 0.04
CC(=O)[O-].ClC/C=C/C1CC1 -> [CH2-]C(/C=C/CCl)COC(C)=O | 3.47 ± 0.09 | 1.93 ± 0.03
C#CC/C=C/CCl.C[O-] -> C#C/C=C/C=C.CO.[Cl-] | 0.08 ± 0.03 | -1.58 ± 0.03
C#CC/C=C/CCl.C[O-] -> C#CC/C=C/[CH-]Cl.CO | 0.17 ± 0.03 | -0.06 ± 0.03
C#CC/C=C/CCl.C[O-] -> C#CC/C=C/COC.[Cl-] | 0.30 ± 0.03 | -1.80 ± 0.03
C=[OH+].FC(F)/C=C\CCl -> C=O.F.F[CH+]/C=C\CCl | 0.68 ± 0.03 | 0.58 ± 0.03
C=[OH+].FC(F)/C=C\CCl -> F[CH+]/C=C\CCl.OCF | 0.70 ± 0.03 | 0.53 ± 0.03
C=[OH+].FC(F)/C=C\CCl -> C[OH+]C(/C=C/Cl)C(F)F | 1.18 ± 0.03 | 0.02 ± 0.03